Computed reactions, easiest found (gas phase, electronic energies; products apart; closed-shell steps only; machine-learned potential)

reactant: CO/C=N/OC(=O)CCC#N
product: CO/C=N/O.N#CCC=C=O
barrier: 75.0 ± 0.8 kcal/mol
reaction energy: 39.3 ± 0.8 kcal/mol

reactant: CO/C=N/OC(=O)CCC#N
product: COCN=O.N#CCC=C=O
barrier: 91.0 ± 0.8 kcal/mol
reaction energy: 60.6 ± 0.8 kcal/mol

reactant: CO/C=N/OC(=O)CCC#N
product: CO/C=N/OC(=O)CC=C=N
barrier: 94.7 ± 0.8 kcal/mol
reaction energy: 27.8 ± 0.8 kcal/mol

* * *

reactant: CC1(CF)CCBN1
product: CC1(F)CCCBN1
barrier: 80.2 ± 0.6 kcal/mol
reaction energy: -11.5 ± 0.6 kcal/mol

reactant: CC1(CF)CCBN1
product: C/C(=C\F)CCBN
barrier: 91.1 ± 0.6 kcal/mol
reaction energy: 12.9 ± 0.6 kcal/mol

reactant: CC1(CF)CCBN1
product: B=NC(C)(CC)CF
barrier: 92.2 ± 0.6 kcal/mol
reaction energy: 23.8 ± 0.6 kcal/mol

reactant: CC1(CF)CCBN1
product: C/C(=C/CBN)CF
barrier: 97.6 ± 0.6 kcal/mol
reaction energy: 11.2 ± 0.6 kcal/mol

reactant: CC1(CF)CCBN1
product: CC(CF)CCB=N
barrier: 98.2 ± 0.6 kcal/mol
reaction energy: 15.2 ± 0.6 kcal/mol

reactant: CC1(CF)CCBN1
product: CCB/N=C(\C)CF
barrier: 110.0 ± 0.6 kcal/mol
reaction energy: 22.2 ± 0.6 kcal/mol

reactant: CC1(CF)CCBN1
product: C.FCC1=NBCC1
barrier: 110.2 ± 0.6 kcal/mol
reaction energy: 36.8 ± 0.6 kcal/mol

reactant: CC1(CF)CCBN1
product: CCB/N=C(/C)CF
barrier: 112.6 ± 0.6 kcal/mol
reaction energy: 22.2 ± 0.6 kcal/mol

* * *

reactant: CC(=O)O/N=C/C1CO1
product: CC(=O)/C=N/OC(C)=O
barrier: 65.8 ± 2.1 kcal/mol
reaction energy: -28.6 ± 0.6 kcal/mol

reactant: CC(=O)O/N=C/C1CO1
product: CC(=O)ON=C=CCO
barrier: 71.1 ± 0.6 kcal/mol
reaction energy: 3.6 ± 0.6 kcal/mol

reactant: CC(=O)O/N=C/C1CO1
product: CC(=O)ON/C=C1\CO1
barrier: 74.0 ± 0.6 kcal/mol
reaction energy: 17.1 ± 0.6 kcal/mol